Easiest reactions found, calculated (electronic energies, gas phase; products apart, ions in contact; ±0.6 kcal/mol)

reaction, reaction energy, barrier (kcal/mol)
CS[C@@H](C)[C@@H](N)[C@H](N)Br >> CS[C@@H](C)[C@@H](N)C=[NH2+].[Br-]  11.8  20.1
CS[C@@H](C)[C@@H](N)[C@H](N)Br >> CSC(C)/C(N)=C/[NH3+].[Br-]  2.4  21.4
CS[C@@H](C)[C@@H](N)[C@H](N)Br >> C=C[C@@H](N)[C@H](N)Br.CS  24.1  69.0
CS[C@@H](C)[C@@H](N)[C@H](N)Br >> CSC(C)/C(N)=C\[NH3+].[Br-]  10.3  76.3
CC1(O)NN=C1S >> C/C(O)=C(/S)N=N  -8.9  25.2
CC1(O)NN=C1S >> C/C(O)=C(\S)N=N  -7.8  36.0
CC1(O)NN=C1S >> CC1(O)NNC1=S  -6.4  43.3
CC1(O)NN=C1S >> C[C@@]1(O)NN2S[C@H]21  17.8  48.7